Addition, calculated (gas phase, electronic energies; relative to separate molecules; closed-shell steps only; machine-learned potential, ±0.8 kcal/mol)

barrier, reaction energy in kcal/mol
Br.N#CCN=C=S | N=C(Br)CN=C=S | 33.9 | -8.9
C1=CCC=C1.S=C=NCS | S=C=NCSC1C=CCC1 | 36.6 | -20.5
O=CCN=C=S.c1cc[nH]c1 | O=C/C=N/C(=S)C1CC=CN1 | 41.3 | +12.4
C=CC=C.COCCN=C=S | C=CC(C)C(=S)/N=C/COC | 44.3 | -7.6
CCN=C=S.O=CO | C/C=N\C(=S)C(O)O | 59.0 | +12.6
BC1=C(S)NC1.CC(P)ON | B[C@@H]1CN[C@@]1(S)[C@@](C)(P)ON | 72.2 | -12.0